Loss of ethylene, calculated (gas phase, electronic energies; products apart; closed-shell steps only; from a machine-learned potential, ±0.6 kcal/mol)

reaction energy in kcal/mol
CC[C@@H](C#N)[C@@H](C)[SiH3] → C=C.CC([SiH3])C=C=N: 52.6
CCOC(=C=O)C=S → C=C.O=CC(=O)C=S: 15.3
CCC(C[SiH3])C(O)=C1CC1 → C=C.O/C(=C\C[SiH3])C1CC1: 16.4
CCC(=O)CC(C)CCOC → C=C.COCCC(C)CC=O: 31.0
CCN(C)[SiH](O)OC → C=C.CN[SiH](O)OC: 20.4
CC#CC(C)(CC)C1CC1 → C=C.CC=C=C(C)C1CC1: 27.7
C=CC/C(OCC)=C(\Br)OC → C=C.C=CCC(=O)C(Br)OC: 4.1
CCC([SiH3])C1=CCC1 → C=C.[SiH3]C=C1CCC1: 24.1
CCC(N)C(=O)CN → C=C.N/C=C(\O)CN: 32.5
C#C/N=C\CCC → C#CNC=C.C=C: 30.1